Lowest calculated barriers found (electronic energies, gas phase; reactants and products apart; ±0.7 kcal/mol)

C=[O+][O-].COS(=O)(=O)OC

| product | barrier (kcal/mol) | reaction energy (kcal/mol) |
|---|---|---|
| COS1(=O)(OC)OCOO1 | 14.2 | -1.3 |
| C=O.COS1(=O)(OC)OO1 | 26.4 | 14.8 |
| COOCOS(=O)(=O)OC | 48.2 | -47.9 |